Calculated reaction path (gas phase, no zero-point energy; ±0.02 eV)

C=C(C(C)C)C(C)(C)O → C=C(C)C(=C)C(C)C.O (loss of water)

25
reactant, positions in Å
C 1.24 1.25 0.37
C 0.32 0.35 0.05
C 0.71 -1.00 -0.54
C 1.41 -0.82 -1.89
C 1.58 -1.80 0.42
C -1.17 0.59 0.24
C -1.51 2.01 0.66
C -1.74 -0.39 1.25
O -1.85 0.29 -0.99
H 0.99 2.22 0.79
H 2.30 1.05 0.23
H -0.21 -1.55 -0.73
H 2.33 -0.26 -1.78
H 0.77 -0.29 -2.60
H 1.65 -1.80 -2.32
H 1.80 -2.78 0.00
H 1.09 -1.94 1.38
H 2.53 -1.29 0.60
H -2.59 2.11 0.70
H -1.13 2.73 -0.06
H -1.10 2.25 1.64
H -1.56 -1.42 0.95
H -1.29 -0.23 2.23
H -2.82 -0.25 1.33
H -1.54 0.91 -1.65

25
transition state, 2.89 eV above the reactant
C 1.30 1.44 0.11
C 0.38 0.47 0.05
C 0.67 -0.87 -0.61
C 1.33 -0.70 -1.97
C 1.53 -1.75 0.30
C -0.92 0.65 0.73
C -1.52 1.93 0.89
C -1.44 -0.47 1.58
O -2.17 0.31 -0.84
H 1.10 2.37 0.64
H 2.27 1.32 -0.33
H -0.29 -1.36 -0.76
H 2.33 -0.26 -1.88
H 0.74 -0.06 -2.62
H 1.45 -1.67 -2.45
H 1.68 -2.73 -0.16
H 1.08 -1.89 1.28
H 2.51 -1.29 0.45
H -2.18 1.46 -0.14
H -0.96 2.80 0.57
H -2.17 2.06 1.74
H -1.28 -1.44 1.12
H -0.91 -0.44 2.53
H -2.50 -0.33 1.77
H -1.80 0.39 -1.73

25
product, 0.43 eV relative to the reactant
C 1.49 1.54 0.34
C 0.55 0.59 0.25
C 0.77 -0.71 -0.50
C 1.53 -0.51 -1.81
C 1.51 -1.73 0.37
C -0.76 0.78 0.92
C -1.44 1.93 0.79
C -1.32 -0.36 1.73
O -2.68 -0.34 -1.40
H 1.32 2.43 0.93
H 2.44 1.44 -0.16
H -0.21 -1.12 -0.76
H 2.55 -0.17 -1.63
H 1.04 0.23 -2.45
H 1.59 -1.45 -2.36
H 1.62 -2.68 -0.15
H 0.98 -1.92 1.30
H 2.50 -1.35 0.62
H -2.35 0.40 -0.88
H -1.05 2.74 0.18
H -2.38 2.08 1.30
H -1.47 -1.24 1.10
H -0.63 -0.63 2.53
H -2.27 -0.08 2.16
H -3.12 0.05 -2.15

Bond lengths, start to saddle to product (Å; atoms in order): C6–O9 1.44, 2.04, 3.21; C7–H19 1.09, 1.31, 2.44; O9–H19 2.59, 1.35, 0.96


C=CCS/C=C/SC → C=CCC(C=S)SC ([3,3] sigmatropic shift)

18
reactant, positions in Å
C -0.03 2.53 2.02
C 0.42 2.81 0.80
C -0.32 2.47 -0.45
S 0.58 1.27 -1.48
C 0.57 -0.10 -0.40
C 0.48 -1.36 -0.85
S 0.78 -2.73 0.20
C -0.46 -3.87 -0.45
H -0.98 2.04 2.17
H 0.55 2.78 2.90
H 1.38 3.29 0.67
H -1.32 2.09 -0.24
H -0.42 3.35 -1.10
H 0.72 0.10 0.66
H 0.32 -1.57 -1.90
H -0.35 -4.80 0.11
H -0.28 -4.07 -1.50
H -1.46 -3.48 -0.31

18
transition state, 1.37 eV above the reactant
C -0.49 1.20 1.12
C 0.13 2.28 0.48
C -0.30 2.72 -0.75
S 0.57 0.98 -2.13
C 0.94 -0.10 -0.92
C -0.04 -0.53 -0.02
S 0.36 -1.67 1.28
C -0.01 -3.22 0.44
H -1.54 1.04 0.95
H -0.12 0.88 2.08
H 1.12 2.57 0.81
H -1.32 2.52 -1.07
H 0.21 3.53 -1.25
H 1.98 -0.28 -0.66
H -1.06 -0.57 -0.38
H 0.21 -4.02 1.14
H 0.61 -3.34 -0.45
H -1.06 -3.26 0.16

18
product, -0.10 eV relative to the reactant
C -0.01 0.91 1.00
C 0.07 2.21 0.27
C -0.91 3.12 0.27
S 1.62 -0.72 -2.20
C 1.39 -0.38 -0.63
C 0.07 -0.29 0.04
S -0.08 -1.81 1.03
C -0.37 -3.02 -0.27
H -0.95 0.85 1.56
H 0.80 0.83 1.72
H 0.97 2.40 -0.30
H -1.82 2.96 0.82
H -0.81 4.04 -0.28
H 2.24 -0.26 0.03
H -0.74 -0.26 -0.69
H -0.44 -3.98 0.23
H 0.46 -3.04 -0.97
H -1.30 -2.81 -0.79

Bond lengths, start to saddle to product (Å; atoms in order): C3–S4 1.82, 2.39, 5.22; C1–C6 4.86, 2.12, 1.53


CC1=C(F)CNCN1 → C=C(F)C(C)=N.C=N (retro-[4+2] cycloaddition)

17
reactant, positions in Å
C -0.67 -0.35 2.20
C -0.20 -0.11 0.81
C 0.71 -0.87 0.18
F 1.26 -1.94 0.79
C 1.25 -0.59 -1.19
N 0.80 0.71 -1.68
C -0.56 0.97 -1.30
N -0.71 1.03 0.15
H -1.75 -0.48 2.22
H -0.20 -1.24 2.62
H -0.42 0.51 2.83
H 0.95 -1.37 -1.89
H 2.34 -0.60 -1.15
H 1.39 1.44 -1.28
H -0.89 1.92 -1.72
H -1.17 0.17 -1.73
H -1.67 1.21 0.43

17
transition state, 2.23 eV above the reactant
C -0.82 -0.56 2.08
C 0.04 -0.04 0.96
C 0.85 -0.91 0.23
F 0.68 -2.25 0.43
C 1.54 -0.48 -0.89
N 0.29 0.36 -2.14
C -0.71 0.88 -1.47
N -0.03 1.20 0.50
H -1.78 -0.89 1.69
H -0.36 -1.41 2.58
H -1.00 0.23 2.81
H 2.03 -1.21 -1.50
H 2.00 0.49 -0.79
H 0.88 1.11 -2.52
H -1.00 1.92 -1.60
H -1.47 0.20 -1.12
H -0.69 1.75 1.04

17
product, 1.11 eV relative to the reactant
C -0.91 -0.74 2.50
C -0.15 -0.22 1.31
C 0.61 -1.23 0.53
F 0.36 -2.50 0.92
C 1.47 -0.99 -0.45
N 0.23 1.25 -3.54
C -0.29 1.48 -2.40
N -0.11 0.99 0.92
H -1.64 -1.48 2.18
H -0.23 -1.23 3.19
H -1.42 0.08 3.00
H 1.97 -1.80 -0.95
H 1.66 0.03 -0.74
H 0.63 2.11 -3.92
H -0.29 2.44 -1.90
H -0.76 0.66 -1.87
H -0.66 1.58 1.54

Changing bonds at start, saddle and product (Å; atoms numbered as listed): C5–N6 1.46, 1.96, 4.02; C7–N8 1.46, 2.11, 3.36